[1,4] shift of a group, calculated reaction energy and barrier (electronic energies, gas phase; from a machine-learned potential)

(reaction energy, barrier; eV)
COCO/C(COc1ccccc1)=[S+]\C>>COC[O+](CC(=O)SC)c1ccccc1  +0.22 ± 0.05  0.47 ± 0.05
CC1[SiH2]N1/C=N\O>>CC1N=C[N-][OH+][SiH2]1  +0.42 ± 0.02  0.93 ± 0.02
C#CCCC([O-])(F)F>>[CH-]=C(F)CCC(=O)F  +1.16 ± 0.02  1.24 ± 0.02
C=C(C)N(N)SC>>CC/C(C)=[N+](/N)[S-]  -0.36 ± 0.02  2.36 ± 0.02